Calculated barriers (gas phase, electronic energies; machine-learned potential)

**CCC(COC)[S+]1[BH2-]C1Cl**
  CCC(COC)SBCCl   activation energy 35.0 ± 0.7 kcal/mol
  BS[C@@H](Cl)[C@H](CC)COC   activation energy 67.0 ± 0.7 kcal/mol
  C=O.CCC(C)[S+]1[BH2-]C1Cl   activation energy 91.1 ± 2.1 kcal/mol